Calculated relative energies of isomers, kcal/mol (electronic energies, gas phase; best shapes found; ±0.6 kcal/mol)

| isomer | energy |
|---|---|
| C/C=C1\COC(C)S1 | 0 |
| C=C(CC)SCC=O | 3 |
| C=COCC(=S)CC | 17 |
| C=CO/C=C(/S)CC | 19 |

---

| isomer | energy |
|---|---|
| CCC(C)Br | 0 |
| CC(C)CBr | 1 |
| CCCCBr | 3 |

---

| isomer | energy |
|---|---|
| C=C(N)c1cccnc1 | 0 |
| C=C(N)C(=C)/C=C\C#N | 30 |
| C=C(N)C1=CC=C=NC1 | 72 |
| NC1=C2CN=C=CC2C1 | 80 |

---

| isomer | energy |
|---|---|
| NCC=C=C=NO | 0 |
| NCC=C=CN=O | 0 |
| NC1C=C1/C=N\O | 1 |